Lowest calculated barriers found (electronic energies, gas phase; products apart)

Start: O/C=C1/CCN1

| product | barrier (kcal/mol) | reaction energy (kcal/mol) | kind |
|---|---|---|---|
| N=C1CCC1O | 49.8 ± 2.0 | -11.8 ± 0.4 | [1,3] shift of a group |
| O=CC1=NCC1.[H][H] | 68.6 ± 0.4 | +21.8 ± 0.4 | loss of hydrogen |
| OCC1=[NH+][CH-]C1 | 78.3 ± 0.5 | +39.6 ± 0.4 | [1,4] hydrogen shift |